Loss of dimethylamine, calculated (electronic energies, gas phase; products apart; ±0.03 eV)

(barrier, reaction energy; eV)
- C=CC(O)N(C)C → C=CC=O.CNC: 1.59, 0.53
- COC/C=C/C(O)N(C)C → CNC.COC/C=C/C=O: 1.59, 0.49
- CN(C)C(O)C(N)=O → CNC.NC(=O)C=O: 1.56, 0.94
- CN(C)C(O)/C=C/C(F)(F)F → CNC.O=C/C=C/C(F)(F)F: 1.56, 0.65
- CN(C)C(O)/C=C/C(N)=O → CNC.NC(=O)/C=C/C=O: 1.64, 0.62